Easiest reactions found, calculated (electronic energies, gas phase; relative to separate molecules; machine-learned potential, ±0.7 kcal/mol)

Reactions of C=C1CC(=C)C1.CCSC(C)=O

| product | barrier (kcal/mol) | reaction energy (kcal/mol) |
|---|---|---|
| C=C1C=C(CC(C)(O)SCC)C1 | 38 | -5 |
| C=C1CC(COC(=C)SCC)C1 | 48 | +3 |


Reactions of CC/C(O)=N/C(=O)CNC

| product | barrier (kcal/mol) | reaction energy (kcal/mol) |
|---|---|---|
| CCC(=O)/N=C(\O)CNC | 4 | 0 |
| CCC(=O)N/C(O)=C/NC | 62 | +7 |


Reactions of C=C(CNS)NC

| product | barrier (kcal/mol) | reaction energy (kcal/mol) |
|---|---|---|
| CNC1(C)CN1S | 55 | +15 |
| C/N=C(/C)CNS | 66 | 0 |